Addition, calculated (gas phase, no zero-point energy; relative to separate molecules; closed-shell steps only)

(reaction energy, barrier; kcal/mol)
NC1C=C1O.[SiH2-]C1C=[O+]1>>N[C@H]1C(=[OH+])[C@@H]1[C@H]1O[C@@H]1[SiH2-]  -40 ± 2  3 ± 2
NC#CS.O=C1SCC1=S>>NC#CSSC1=C(O)SC1  -10 ± 1  13 ± 1
O/C(F)=C\F.O=C1OBS1>>O=C(F)[C@H](F)[C@]1(O)OBS1  -28 ± 1  18 ± 1
COCC#CN.N#CSN=N>>COCC(=C=N)C(=N)SN=N  -31 ± 1  23 ± 1
CNN/C=N/O.O=C(Cl)SC=S>>CNNC(N=O)SCSC(=O)Cl  +2 ± 1  28 ± 1
C=C1CC(N)=N1.Cc1nc(F)sc1N>>C[C@]1(C[C@H]2CC(N)=N2)N=C(F)SC1=N  -21 ± 1  38 ± 1
CN1OC=C1CN.O=C1N=NC1O>>CN1O[C@H](O[C@@H]2N=NC2=O)[C@H]1CN  -23 ± 1  39 ± 1
CC(=O)P(C)O.Cc1ncc[nH]1>>CC1=N[C@H]([C@@](C)(O)P(C)O)C=N1  -2 ± 1  40 ± 1
NC1=NCCO1.O=C=C(F)CS>>N[C@]1([C@](F)(C=O)CS)N=CCO1  -26 ± 1  50 ± 1
C#C[C@H]1C[C@@H]1F.C=C(CO)N=O>>C=C(COC(=C)[C@H]1C[C@@H]1F)N=O  -34 ± 1  50 ± 1
C=CCC(=N)N.OCOC(O)=S>>CC(CC(=N)N)OCOC(O)=S  -15 ± 1  57 ± 1
CS/C(S)=C\Cl.C[C@H](O)[C@@H](N)S>>CS[C@](S)(CCl)N[C@@H](S)[C@H](C)O  -16 ± 1  59 ± 1
C#CCN(C)C.CNS[SiH2]O>>CNS[SiH2]O/C=C/CN(C)C  -25 ± 1  60 ± 1
CC(=N)CO.FC(=S)C1CC1>>CC(=N)COSC(F)C1CC1  +6 ± 1  67 ± 1
C/C(F)=C/CF.NCS/C=C/F>>NCSCC(F)C/C(F)=C/CF  -21 ± 1  84 ± 1